Computed reactions, easiest found (electronic energies, gas phase; relative to separate molecules)

reactant: C=CC=C.C=NCB(O)O
product: C=CCCC/N=C/B(O)O
barrier: 32.4 ± 0.7 kcal/mol
reaction energy: -23.6 ± 0.7 kcal/mol

reactant: C=CC=C.C=NCB(O)O
product: C=NC(C/C=C\C)B(O)O
barrier: 44.8 ± 2.1 kcal/mol
reaction energy: -19.8 ± 0.7 kcal/mol


reactant: C=CC=C.C=NCS
product: SCN1CC=CCC1
barrier: 24.7 ± 0.6 kcal/mol
reaction energy: -35.6 ± 0.6 kcal/mol

reactant: C=CC=C.C=NCS
product: C=CCCC/N=C/S
barrier: 30.9 ± 0.6 kcal/mol
reaction energy: -27.5 ± 0.6 kcal/mol

reactant: C=CC=C.C=NCS
product: C=NCSC/C=C\C
barrier: 31.8 ± 0.6 kcal/mol
reaction energy: -23.2 ± 0.6 kcal/mol

reactant: C=CC=C.C=NCS
product: C=CC(C)C/N=C/S
barrier: 32.4 ± 0.6 kcal/mol
reaction energy: -29.1 ± 0.6 kcal/mol